Isomers, calculated energies in eV (electronic energies, gas phase; best shapes found; machine-learned potential, ±0.03 eV)

| isomer | energy |
|---|---|
| CC/C(=C\C(C)N)CO | 0.00 |
| CC[C@]1(C[C@@H](C)N)CO1 | 0.31 |
| CC[C@H](CO)[C@H]1N[C@H]1C | 0.47 |

| isomer | energy |
|---|---|
| CB1C=CCCC(=O)O1 | 0.00 |
| CC1=CBOC(=O)CC1 | 0.35 |
| CBOC1=CCC=CO1 | 1.56 |
| C#CCCC(=O)OBC | 1.80 |
| C#CC/C=C(\O)OBC | 2.69 |
| C=C=COC(=C)OBC | 3.28 |
| CBOC1CC=C=CO1 | 3.47 |
| CBOC1(O)C=C=CC1 | 4.04 |

| isomer | energy |
|---|---|
| CC(C)(Cl)C[SiH](N)F | 0.00 |
| CC(C)(Cl)C(N)[SiH2]F | 1.62 |
| CC(C)(Cl)C([NH3+])[SiH-]F | 3.40 |

| isomer | energy |
|---|---|
| N/C([SiH3])=C(\S)[C]O | 0.00 |
| N/C([SiH3])=C(\O)[C]S | 0.08 |
| N/C([SiH3])=C(/S)[C]O | 0.25 |
| NC1([SiH3])C(O)=C1S | 0.56 |

| isomer | energy |
|---|---|
| C=C[C@H]1CC[C@@H](F)O1 | 0.00 |
| C=C/C=C/CC(O)F | 0.24 |
| C=CC(F)CCC=O | 0.34 |
| O=CCC/C=C/CF | 0.43 |
| C=C[C@H]1C[C@@H](F)CO1 | 0.46 |
| C=CC(O)C/C=C\F | 0.87 |
| C=C=CCCC(O)F | 0.92 |

| isomer | energy |
|---|---|
| CCC#C/N=C(\N)CC | 0.00 |
| C/C=C1\N[C]C(CC)N1 | 0.68 |
| C/C=C(/N)NC#CCC | 0.74 |
| C/C=C(/[NH-])[NH+]=C=CCC | 2.48 |